Computed barriers and reaction energies (gas phase, electronic energies; relative to the pair in contact; products in contact; ±0.5 kcal/mol)

C1O[CH:1]1[Br:2].C[O-:3] → C[O:3][CH:1]1CO1.[Br-:2] (substitution at carbon): broken C1–Br2; formed C1–O3; barrier 12.3 kcal/mol, energy change -53.3 kcal/mol